Lowest calculated barriers found (gas phase, no zero-point energy; reactants and products apart; ±0.8 kcal/mol)

Reactant: CC(=O)OCC(F)(F)F.CS
Product: CSC(C)=O.OCC(F)(F)F
Reaction energy: +2.7 kcal/mol
Barrier: 40.6 kcal/mol

Reactant: CC(=O)OCC(F)(F)F.CS
Product: CSC(C)(O)OCC(F)(F)F
Reaction energy: +4.2 kcal/mol
Barrier: 41.7 kcal/mol

Reactant: CC(=O)OCC(F)(F)F.CS
Product: CC(=O)CS.OCC(F)(F)F
Reaction energy: +10.6 kcal/mol
Barrier: 77.7 kcal/mol

Reactant: CC(=O)OCC(F)(F)F.CS
Product: CSOC(C)OCC(F)(F)F
Reaction energy: +20.0 kcal/mol
Barrier: 98.9 kcal/mol